Calculated start, saddle point and product (electronic energies, gas phase; from a machine-learned potential, ±3 kJ/mol)

C=C[C@H](Cl)C[C@H](C=C)C(C)=O → CC(=O)C1=CCCCC(Cl)C1

24
reactant, positions in Å
C -3.337 0.902 0.915
C -2.207 0.197 0.898
C -1.853 -0.725 -0.217
C -0.557 -0.421 -0.960
C 0.702 -0.410 -0.104
C 1.051 0.894 0.573
C 0.502 2.085 0.344
Cl -1.766 -2.409 0.449
C 1.921 -0.864 -0.919
C 3.228 -0.999 -0.178
O 1.847 -1.096 -2.103
H -3.569 1.575 1.726
H -4.060 0.818 0.114
H -1.496 0.281 1.709
H -2.669 -0.758 -0.935
H -0.430 -1.172 -1.736
H -0.682 0.531 -1.477
H 0.599 -1.167 0.682
H 1.852 0.833 1.301
H 0.853 2.956 0.877
H -0.309 2.230 -0.353
H 3.879 -1.672 -0.728
H 3.082 -1.360 0.839
H 3.706 -0.021 -0.120

24
transition state, 182 kJ/mol above the reactant
C -1.829 0.851 1.211
C -1.508 -0.460 0.853
C -1.760 -0.872 -0.586
C -0.527 -0.420 -1.416
C 0.599 -0.094 -0.444
C 0.752 1.234 0.029
C -0.303 2.111 0.024
Cl -1.959 -2.650 -0.671
C 1.777 -1.018 -0.448
C 2.910 -0.738 0.510
O 1.810 -1.983 -1.184
H -1.730 1.157 2.243
H -2.504 1.437 0.609
H -1.509 -1.229 1.617
H -2.686 -0.457 -0.974
H -0.212 -1.214 -2.086
H -0.783 0.452 -2.019
H -0.161 -0.452 0.657
H 1.598 1.447 0.670
H -0.225 3.059 0.536
H -1.039 2.066 -0.763
H 3.594 -1.581 0.492
H 2.539 -0.583 1.523
H 3.443 0.164 0.211

24
product, -98 kJ/mol relative to the reactant
C -1.686 1.205 1.014
C -1.699 -0.323 0.991
C -1.660 -0.953 -0.392
C -0.553 -0.427 -1.312
C 0.712 -0.104 -0.570
C 0.750 0.968 0.238
C -0.439 1.876 0.383
Cl -1.465 -2.731 -0.165
C 1.894 -0.983 -0.780
C 3.137 -0.753 0.047
O 1.861 -1.864 -1.616
H -1.757 1.505 2.060
H -2.581 1.595 0.525
H -2.590 -0.681 1.506
H -2.620 -0.843 -0.892
H -0.355 -1.152 -2.096
H -0.933 0.483 -1.785
H -0.845 -0.696 1.555
H 1.653 1.203 0.788
H -0.169 2.753 0.967
H -0.699 2.240 -0.613
H 3.874 -1.499 -0.229
H 2.915 -0.831 1.110
H 3.542 0.242 -0.137

Bond lengths, start to saddle to product (Å; atoms in order): C5–H18 1.10, 1.39, 2.70; C1–C7 4.06, 2.31, 1.55; C2–H18 3.13, 1.36, 1.09


N#CCCCC(Br)c1ccc(F)cc1 → Br.N#CCC/C=C/c1ccc(F)cc1 (loss of hydrogen bromide)

25
reactant, positions in Å
C 0.967 -1.643 1.680
C 0.179 -1.181 0.459
C 0.508 0.226 -0.031
Br 2.049 0.173 -1.277
C 2.478 -1.783 1.473
C 3.100 -2.392 2.648
N 3.554 -2.883 3.591
C -0.619 0.937 -0.714
C -1.511 0.259 -1.545
C -2.560 0.929 -2.160
C -2.700 2.287 -1.934
F -3.717 2.938 -2.517
C -1.831 2.994 -1.125
C -0.788 2.307 -0.518
H 0.571 -2.610 1.992
H 0.786 -0.956 2.508
H 0.285 -1.893 -0.360
H -0.877 -1.181 0.741
H 0.876 0.839 0.790
H 2.948 -0.817 1.294
H 2.695 -2.403 0.604
H -1.389 -0.801 -1.721
H -3.262 0.418 -2.801
H -1.975 4.054 -0.976
H -0.094 2.843 0.117

25
transition state, 189 kJ/mol above the reactant
C 0.999 -1.763 1.620
C 0.208 -1.198 0.440
C 0.097 0.222 0.352
Br 2.079 -0.326 -1.906
C 2.500 -1.867 1.326
C 3.223 -2.338 2.506
N 3.755 -2.711 3.463
C -0.856 0.948 -0.402
C -1.801 0.309 -1.229
C -2.702 1.052 -1.960
C -2.663 2.438 -1.846
F -3.542 3.152 -2.541
C -1.750 3.109 -1.045
C -0.837 2.355 -0.335
H 0.617 -2.755 1.855
H 0.846 -1.153 2.511
H 0.861 -1.292 -0.535
H -0.712 -1.730 0.221
H 0.843 0.815 0.873
H 2.910 -0.908 1.011
H 2.679 -2.553 0.499
H -1.803 -0.767 -1.319
H -3.426 0.592 -2.616
H -1.762 4.186 -1.006
H -0.093 2.844 0.278

25
product, 50 kJ/mol relative to the reactant
C 1.013 -1.671 1.928
C 0.160 -1.028 0.884
C -0.184 0.263 0.894
Br 1.887 -0.173 -2.453
C 2.339 -2.152 1.321
C 3.175 -2.824 2.314
N 3.816 -3.349 3.120
C -0.972 0.953 -0.134
C -1.757 0.271 -1.072
C -2.465 0.956 -2.049
C -2.388 2.338 -2.079
F -3.077 3.003 -3.016
C -1.634 3.052 -1.167
C -0.932 2.350 -0.196
H 0.498 -2.526 2.368
H 1.218 -0.966 2.734
H 0.753 0.436 -1.850
H -0.150 -1.664 0.060
H 0.173 0.886 1.708
H 2.892 -1.308 0.910
H 2.153 -2.844 0.499
H -1.831 -0.807 -1.032
H -3.075 0.438 -2.774
H -1.604 4.131 -1.222
H -0.336 2.894 0.524

Changing bonds at start, saddle and product (Å; atoms numbered as listed): C2–H17 1.09, 1.18, 3.16; C3–Br4 1.98, 3.05, 3.96; Br4–H17 2.87, 2.07, 1.42


C=C1CCC=NC1C → C=C1CCC=[NH+][C-]1C ([1,2] hydrogen shift)

19
reactant, positions in Å
C -0.593 0.021 2.134
C -0.270 -0.113 0.848
C 0.465 -1.296 0.300
C 1.770 -0.798 -0.313
C 1.548 0.449 -1.129
N 0.546 1.230 -1.097
C -0.560 0.955 -0.173
C -1.793 0.623 -1.011
H -1.086 0.912 2.500
H -0.379 -0.762 2.851
H -0.133 -1.769 -0.483
H 0.647 -2.040 1.074
H 2.231 -1.557 -0.947
H 2.495 -0.567 0.473
H 2.340 0.716 -1.826
H -0.750 1.896 0.347
H -1.952 1.402 -1.754
H -1.659 -0.323 -1.536
H -2.674 0.545 -0.375

19
transition state, 278 kJ/mol above the reactant
C -1.090 -0.590 1.800
C -0.357 -0.419 0.690
C 0.713 -1.395 0.270
C 1.979 -0.658 -0.167
C 1.645 0.390 -1.175
N 0.449 0.949 -1.211
C -0.556 0.693 -0.239
C -1.937 1.123 -0.641
H -1.868 0.106 2.082
H -0.912 -1.431 2.456
H 0.336 -1.971 -0.579
H 0.922 -2.095 1.076
H 2.712 -1.356 -0.573
H 2.440 -0.193 0.714
H 2.395 0.810 -1.828
H 0.203 1.876 -0.546
H -1.888 1.978 -1.314
H -2.455 0.312 -1.162
H -2.539 1.395 0.224

19
product, 95 kJ/mol relative to the reactant
C -1.371 -1.078 1.374
C -0.428 -0.620 0.519
C 0.795 -1.447 0.187
C 2.012 -0.553 -0.050
C 1.687 0.469 -1.078
N 0.458 0.998 -0.998
C -0.562 0.609 -0.198
C -1.813 1.420 -0.201
H -2.279 -0.525 1.573
H -1.239 -2.021 1.883
H 0.594 -2.018 -0.724
H 0.986 -2.163 0.986
H 2.879 -1.138 -0.350
H 2.261 -0.055 0.898
H 2.391 0.944 -1.739
H 0.264 1.789 -1.596
H -1.745 2.242 -0.917
H -2.680 0.811 -0.469
H -2.017 1.858 0.778

Bond lengths, start to saddle to product (Å; atoms in order): C7–H16 1.09, 1.44, 2.01; N6–H16 2.05, 1.17, 1.01